[1,2] hydrogen shift: 10 computed examples (gas phase, electronic energies; closed-shell steps only; from a machine-learned potential, ±0.6 kcal/mol)

barrier in kcal/mol
OC(F)OC#CS | OC(F)[O+]=C=C[S-] | 45.3
COC(C)(F)C(=O)/C=C\CS | COC(C)(F)/C([O-])=C/CC=[SH+] | 58.1
C=C(Cl)C(=N)CN=N | C=C(Cl)C(=N)[CH-][NH+]=N | 58.8
N#CC12CCBN1C2 | N#CC12[CH-][NH+]1BCC2 | 59.7
N#CN1CSC=C1Cl | N#CN1CS[C]C1Cl | 62.7
CC1(C)CN=NC1 | CC1(C)C=[NH+][N-]C1 | 67.3
C=NCC(=C)C(C)F | C=[NH+][CH-]C(=C)C(C)F | 67.7
CC[C@@](C)(N)[C@@](C)(O)N(O)[SiH3] | CCC(C)(N)C(C)(O)[NH+](O)[SiH2-] | 76.0
CC1(Cl)C=NONC1 | CC1(Cl)[C]NONC1 | 81.5
C=NC[SiH](C)C | [CH]NC[SiH](C)C | 82.7